Calculated relative energies of isomers, eV (electronic energies, gas phase; best shapes found; machine-learned potential, ±0.018 eV)

CCC/C=N/S  0.00
CC/C=C/NS  0.24
CCC/C=[NH+]/[S-]  0.24